Computed reactions, easiest found (electronic energies, gas phase; reactants and products apart; closed-shell steps only; from a machine-learned potential)

CN(O)C[SiH]1CCC(=S)CO1
- C/N=C/[SiH]1CCC(=S)CO1.O: Ea = 55 ± 1 kcal/mol   ΔE = -23 ± 1 kcal/mol
- C/N=C\[SiH]1CCC(=S)CO1.O: Ea = 56 ± 1 kcal/mol   ΔE = -20 ± 1 kcal/mol
- CN(O)C[SiH]1CC=C(S)CO1: Ea = 56 ± 1 kcal/mol   ΔE = 0 ± 1 kcal/mol
- C=NC[SiH]1CCC(=S)CO1.O: Ea = 58 ± 1 kcal/mol   ΔE = -23 ± 1 kcal/mol
- C[NH+](O)C[Si-]1CCC(=S)CO1: Ea = 59 ± 1 kcal/mol   ΔE = 47 ± 1 kcal/mol
- C=C[SiH](CN(C)O)OCC=S: Ea = 63 ± 2 kcal/mol   ΔE = 23 ± 1 kcal/mol

---

C=CCCF.ON1CC=C1Cl
- ON1C=CC1(Cl)CCCCF: Ea = 43 ± 1 kcal/mol   ΔE = -28 ± 1 kcal/mol
- CC(CCF)ON1CC=C1Cl: Ea = 49 ± 1 kcal/mol   ΔE = -22 ± 1 kcal/mol
- FCCCCON1CC=C1Cl: Ea = 54 ± 1 kcal/mol   ΔE = -18 ± 1 kcal/mol

---

CC(C)(O)C1(F)SC1=O
- CC(C)(O)C(F)=S.[C-]#[O+]: Ea = 22 ± 1 kcal/mol   ΔE = -6 ± 1 kcal/mol
- CC(C)(O)C(=S)C(=O)F: Ea = 27 ± 1 kcal/mol   ΔE = -13 ± 1 kcal/mol
- CC1(C)OC1(F)C(O)=S: Ea = 31 ± 1 kcal/mol   ΔE = 3 ± 1 kcal/mol
- CC(C)(O)C1(F)OC1=S: Ea = 35 ± 1 kcal/mol   ΔE = 14 ± 1 kcal/mol
- CC(C)(O)C(=O)C(F)=S: Ea = 45 ± 1 kcal/mol   ΔE = -2 ± 1 kcal/mol
- CC1(C)O[C@]2(O)S[C@]12F: Ea = 63 ± 1 kcal/mol   ΔE = 20 ± 1 kcal/mol